Computed reactions and their energies (gas phase, electronic energies; reactants and products apart; closed-shell steps only; from a machine-learned potential)

Start: CCC/C(C)=C/C(C)(O)Cl
1. CCC/C(C)=C/C(C)=O.Cl; energy change +18 ± 3 kJ/mol
2. C=C(O)/C=C(\C)CCC.Cl; energy change +69 ± 3 kJ/mol
3. C=C.C=C(C)CC(C)(O)Cl; energy change +95 ± 3 kJ/mol
4. C=C(/C=C(\C)Cl)CCC.O; energy change +65 ± 3 kJ/mol
5. C=C(/C=C(/C)Cl)CCC.O; energy change +60 ± 3 kJ/mol
6. CCCC(C)=C=C(C)Cl.O; energy change +109 ± 3 kJ/mol
7. C.C=C(/C=C(/O)Cl)CCC; energy change +95 ± 3 kJ/mol

---

Start: C[C@H]1C[C@@](C)(CO)[C@@H]1N
1. CC1=CC(C)(CO)C1.N; energy change +79 ± 3 kJ/mol
2. CCCC(C)(C=N)CO; energy change -26 ± 3 kJ/mol
3. C=O.C[C@H]1C[C@H](C)C1N; energy change +101 ± 3 kJ/mol

---

Start: CC[C@](C)(N=O)[C@@H](O)NN
1. CC[C@@]1(C)[C@@H](O)NNN1O; energy change -7 ± 3 kJ/mol
2. CCC(C)(N[O-])/C(O)=[NH+]\N; energy change +169 ± 9 kJ/mol
3. CCC(C)(/C=N/N)N=O.O; energy change +28 ± 3 kJ/mol

---

Start: C1CB2CNCC2O1
1. C1CC2CNCB1O2; energy change -122 ± 2 kJ/mol
2. C1=[NH+]C[B-]2(C1)CCO2; energy change -44 ± 2 kJ/mol
3. C=NCB1CCOC1; energy change +17 ± 2 kJ/mol

---

Start: BC(F)CC(C)C
1. CC(C)CCBF; energy change -231 ± 2 kJ/mol
2. BCC(C)CCF; energy change -12 ± 2 kJ/mol

---

Start: C=CCC(C)=N.OCOCNO
1. C=CCC(C)(N)OCOCNO; energy change -59 ± 4 kJ/mol
2. C=CCC(C)(N)N(O)COCO; energy change -67 ± 4 kJ/mol
3. CC(=N)CCCN(O)COCO; energy change -91 ± 4 kJ/mol
4. CC(=N)CC(C)N(O)COCO; energy change -102 ± 4 kJ/mol

---

Start: NC(=O)CSCCl
1. N=C(O)CSCCl; energy change +55 ± 2 kJ/mol
2. C=C(N)O.S=CCl; energy change +180 ± 2 kJ/mol
3. N/C(O)=C\SCCl; energy change +76 ± 2 kJ/mol
4. N[C@]1(O)CS[C@@H]1Cl; energy change +86 ± 2 kJ/mol
5. [NH3+]/C([O-])=C\SCCl; energy change +141 ± 2 kJ/mol
6. N.O=C=CSCCl; energy change +155 ± 2 kJ/mol
7. CSCCl.N=C=O; energy change +65 ± 2 kJ/mol

---

Start: C[Si](C)(C)C1C=C1C1CC1
1. C=C/C=C1\CC1[Si](C)(C)C; energy change -106 ± 3 kJ/mol
2. CC/C=C1C=C\1[Si](C)(C)C; energy change -34 ± 3 kJ/mol